Loss of acetaldehyde: 12 computed examples (gas phase, electronic energies; products apart; closed-shell steps only; machine-learned potential)

barrier, reaction energy in kcal/mol
C=COC(S)(C=O)CCl>>CC=O.O=C=C(S)CCl  58.0 ± 0.6  -0.4 ± 0.6
C[C@@H](O)[C@@]1(C=O)CCOC1>>CC=O.O=CC1CCOC1  91.1 ± 0.5  17.1 ± 0.4
C[BH2-]OC1=[NH+]C(=O)C=C1OC(C)=O>>CC=O.C[BH-]1OC2=CC(=O)[NH+]=C2O1  23.4 ± 0.9  -16.8 ± 0.9
C[C@@H](O)[C@@]1(C=O)CCOC1>>CC=O.O/C=C1/CCOC1  38.9 ± 0.4  25.4 ± 0.4
C=C[C@@](C)(NC)[C@H](C)O>>C=CC(C)NC.CC=O  89.4 ± 0.6  14.8 ± 0.6
CC(=O)C(C)C1=CC1>>CC=C1C=C1.CC=O  70.8 ± 0.3  34.8 ± 0.3
CC[C@@](C)(S)[C@@H](C)O>>CC=O.CCC(C)S  90.8 ± 0.6  15.5 ± 0.6
CC[C@@H](C)[C@](C)(F)C(C)=O>>CC/C(C)=C(\C)F.CC=O  74.9 ± 0.7  27.9 ± 0.7
C=C(N)/C(=N\C)P(C)C(C)=O>>C=N/C(=P/C)C(=C)N.CC=O  72.1 ± 0.8  29.0 ± 0.8
C#CC(C)(CC#CC)OCC>>C=C=C(C)CC#CC.CC=O  44.8 ± 0.5  2.6 ± 0.5
C[C@@H](Br)O[C@H]1CS1>>CC=O.S=CCBr  42.1 ± 0.5  13.0 ± 0.5
BN(ONBr)C(C)O>>BNONBr.CC=O  59.3 ± 0.6  15.1 ± 0.6